Partners for C=CC(=O)CCOC: lowest calculated barriers found (electronic energies, gas phase; relative to separate molecules; ±0.6 kcal/mol)

| partner | products | barrier (kcal/mol) | reaction energy (kcal/mol) |
|---|---|---|---|
| hydroxylamine | COCC/C(O)=C/CNO | 18 | -11 |
| formic acid | C=CC(O)(CCOC)OC=O | 13 | -5 |
| ozone | COCCC(=O)C1COOO1 | 4 | -54 |
| hydrogen fluoride | C=CC(O)(F)CCOC | 33 | -10 |
| ammonia | C=CC(N)(O)CCOC | 39 | -4 |
| hydroxyborane | C/C=C(/CCOC)OBO | 8 | -52 |
| hydrazine | C=CC(O)(CCOC)NN | 32 | -10 |
| furan | COCC/C(O)=C/Cc1ccoc1 | 38 | -16 |